Easiest reactions found, calculated (electronic energies, gas phase; products apart; machine-learned potential, ±0.8 kcal/mol)

reaction, reaction energy, barrier (kcal/mol)
O=C(O)CC(=O)OOC(F)(F)F -> C=C(O)OOC(F)(F)F.O=C=O | 15 | 35
O=C(O)CC(=O)OOC(F)(F)F -> O=C=CC(=O)O.OOC(F)(F)F | 27 | 63
O=C(O)CC(=O)OOC(F)(F)F -> O=C(O)/C=C(\O)OOC(F)(F)F | 8 | 68
O=C(O)CC(=O)OOC(F)(F)F -> CC(=O)OOC(F)(F)F.O=C=O | -10 | 73